Calculated start, saddle point and product (gas phase, no zero-point energy; ±0.6 kcal/mol)

CC(C)C(C)(CO)CF → C=O.CC(C)C(C)CF (loss of formaldehyde)

Reactant (Å):
C 0.94 -0.43 -1.75
C 0.93 -0.33 -0.23
C 1.04 -1.73 0.38
C -0.24 0.54 0.31
C 0.07 2.02 0.05
C -1.59 0.25 -0.36
O -2.05 -1.08 -0.19
C -0.38 0.33 1.81
F -1.26 1.26 2.35
H 0.12 -1.05 -2.12
H 1.86 -0.90 -2.08
H 0.86 0.54 -2.24
H 1.84 0.21 0.06
H 0.16 -2.34 0.17
H 1.90 -2.24 -0.04
H 1.17 -1.70 1.46
H 0.20 2.22 -1.01
H -0.73 2.66 0.42
H 0.99 2.31 0.56
H -2.34 0.89 0.10
H -1.54 0.52 -1.42
H -1.64 -1.63 -0.86
H 0.58 0.46 2.31
H -0.78 -0.66 2.03

Transition state (Å), 90.8 kcal/mol above it:
C 0.93 -0.47 -1.78
C 0.97 -0.45 -0.25
C 0.92 -1.88 0.28
C -0.13 0.47 0.35
C 0.13 1.93 0.04
C -1.91 0.35 -0.46
O -2.25 -0.95 -0.57
C -0.30 0.24 1.83
F -1.13 1.21 2.38
H 0.00 -0.92 -2.13
H 1.76 -1.07 -2.16
H 1.02 0.53 -2.21
H 1.92 -0.00 0.07
H -0.03 -2.36 0.04
H 1.71 -2.47 -0.19
H 1.07 -1.94 1.36
H 0.28 2.10 -1.02
H -0.69 2.56 0.38
H 1.04 2.25 0.56
H -2.40 0.96 0.30
H -1.68 0.90 -1.38
H -1.05 -0.49 -0.13
H 0.66 0.31 2.34
H -0.75 -0.73 2.04

Product (Å), at 13.9 kcal/mol:
C 1.68 -0.70 -1.62
C 1.35 -0.58 -0.13
C 1.19 -1.99 0.45
C 0.10 0.29 0.09
C 0.24 1.67 -0.54
C -3.56 0.72 0.08
O -3.38 -0.24 -0.63
C -0.18 0.43 1.57
F -1.34 1.19 1.77
H 0.83 -1.10 -2.17
H 2.53 -1.36 -1.77
H 1.94 0.27 -2.06
H 2.19 -0.09 0.37
H 0.30 -2.47 0.03
H 2.05 -2.60 0.20
H 1.09 -1.99 1.53
H 0.24 1.62 -1.63
H -0.58 2.32 -0.24
H 1.17 2.14 -0.22
H -4.11 0.64 1.03
H -3.18 1.72 -0.18
H -0.75 -0.22 -0.36
H 0.63 0.95 2.08
H -0.36 -0.53 2.05

Bond lengths, start to saddle to product (Å; atoms in order): C4-C6 1.53, 1.96, 3.68; O7-H22 0.96, 1.36, 2.64; C4-H22 2.84, 1.41, 1.09


N/C(C#CF)=C1\C=NCC1 → NC(=C=CF)C1=CCN=C1 ([1,5] hydrogen shift)

Reactant (Å):
N -0.11 -1.72 1.80
C 0.36 -0.98 0.71
C 1.65 -1.35 0.23
C 2.74 -1.70 -0.16
F 3.89 -2.04 -0.58
C -0.29 0.07 0.16
C -1.60 0.58 0.53
N -2.03 1.57 -0.16
C -1.03 1.88 -1.19
C 0.19 0.96 -0.96
H -1.11 -1.68 1.93
H 0.22 -2.67 1.81
H -2.21 0.19 1.34
H -0.77 2.94 -1.11
H -1.48 1.73 -2.16
H 1.07 1.52 -0.66
H 0.46 0.39 -1.85

Transition state (Å), 34.7 kcal/mol above it:
N -0.17 -1.63 2.07
C 0.40 -0.94 1.04
C 1.50 -1.47 0.34
C 1.77 -1.14 -0.88
F 2.83 -1.11 -1.65
C -0.14 0.24 0.51
C -1.56 0.60 0.54
N -1.95 1.37 -0.42
C -0.76 1.71 -1.21
C 0.40 0.90 -0.64
H -1.09 -1.39 2.36
H 0.07 -2.61 2.13
H -2.28 0.23 1.26
H -0.57 2.78 -1.10
H -0.96 1.52 -2.26
H 1.37 1.37 -0.59
H 0.82 -0.21 -1.31

Product (Å), at -14.2 kcal/mol:
N 0.00 -1.39 1.86
C 0.30 -0.92 0.58
C 1.17 -1.50 -0.23
C 1.92 -2.10 -1.11
F 3.25 -1.88 -1.19
C -0.34 0.35 0.20
C -1.73 0.74 0.51
N -2.06 1.89 0.04
C -0.89 2.40 -0.65
C 0.18 1.37 -0.50
H -0.90 -1.12 2.22
H 0.21 -2.37 2.01
H -2.44 0.14 1.06
H -0.61 3.36 -0.21
H -1.15 2.60 -1.69
H 1.18 1.43 -0.89
H 1.59 -2.81 -1.85

Changing bonds at start, saddle and product (Å; atoms numbered as listed): C10-H17 1.09, 1.36, 4.61; C4-H17 3.52, 1.39, 1.08


C=C1CC=C1OC(=O)F → C=C=C(C=C)OC(=O)F (ring opening)

Reactant (Å):
C -1.79 -0.41 -0.46
C -0.69 0.29 -0.24
C -0.23 1.71 -0.58
C 1.06 1.35 0.14
C 0.62 0.11 0.41
O 1.20 -0.87 1.18
C 1.00 -2.13 0.82
O 0.43 -2.57 -0.12
F 1.59 -2.89 1.72
H -2.62 0.04 -0.98
H -1.89 -1.44 -0.14
H -0.13 1.92 -1.65
H -0.83 2.49 -0.10
H 1.96 1.89 0.38

Transition state (Å), 40.2 kcal/mol above it:
C -1.74 -0.65 -0.77
C -0.78 0.03 -0.19
C -0.05 2.04 -0.55
C 1.04 1.29 -0.07
C 0.47 0.11 0.39
O 1.00 -0.69 1.39
C 0.89 -2.01 1.20
O 0.46 -2.60 0.28
F 1.39 -2.59 2.28
H -2.68 -0.19 -1.02
H -1.58 -1.69 -1.03
H 0.02 2.65 -1.44
H -0.85 2.29 0.13
H 2.09 1.49 -0.21

Product (Å), at 8.4 kcal/mol:
C -2.10 -0.83 -0.51
C -0.96 -0.39 -0.07
C 0.28 2.26 -0.82
C 0.88 1.28 -0.14
C 0.21 0.06 0.31
O 0.96 -0.61 1.30
C 1.10 -1.92 1.19
O 0.71 -2.67 0.36
F 1.80 -2.32 2.24
H -3.03 -0.53 -0.04
H -2.15 -1.52 -1.34
H 0.83 3.12 -1.15
H -0.78 2.21 -1.07
H 1.92 1.35 0.12

Changing bonds at start, saddle and product (Å; atoms numbered as listed): C2-C3 1.54, 2.16, 3.02